Loss of chloromethane: 5 computed examples (electronic energies, gas phase; closed-shell steps only; ±3 kJ/mol)

(barrier; kJ/mol)
CCC(O)(CCl)CNC | CC/C(O)=C/NC.CCl | 400
COC(Cl)(OC)OC | CCl.COC(=O)OC | 217
C/C(CCO)=C(\O)CCl | CC(=C=O)CCO.CCl | 409
CCC(O)(CCl)CNC | CCC(=O)CNC.CCl | 393
C/N=C(/S)Cl | CCl.N#CS | 343